Calculated relative energies of isomers, kcal/mol (gas phase, electronic energies; best shapes found)

| isomer | energy |
|---|---|
| O=C(Cl)/C=C/O[SiH3] | 0.0 |
| O=C(Cl)/C=C\O[SiH3] | 2.8 ± 0.5 |
| O=C(Cl)C(=O)C[SiH3] | 16.6 ± 0.5 |
| O=C(Cl)[C@H]1O[C@H]1[SiH3] | 44.1 ± 0.5 |

---

| isomer | energy |
|---|---|
| CC(=O)[C@H](O)[C@H](C)O | 0.0 |
| C[C@H](O)[C@@H](O)CC=O | 9.0 ± 0.3 |
| C[C@@H]1OC[C@H](O)[C@@H]1O | 11.2 ± 0.3 |
| CC(O)/C(O)=C/CO | 15.1 ± 0.3 |
| C[C@H](O)[C@@H](O)[C@@H]1CO1 | 30.0 ± 0.3 |

---

| isomer | energy |
|---|---|
| O[C@H]1C=COCC[C@H]1O | 0.0 |
| C=C1O[C@H](CCO)[C@H]1O | 17.0 ± 0.4 |
| C#C[C@H](O)[C@H](O)CCO | 26.1 ± 0.4 |

---

| isomer | energy |
|---|---|
| C=C1C=C(O)C1=N | 0.0 |
| C#CC(=N)C(C)=O | 2.5 ± 0.5 |
| C#CC(=N)C(=C)O | 6.0 ± 0.5 |
| C=C1OC(=C)C1=N | 7.6 ± 0.5 |

---

| isomer | energy |
|---|---|
| N/C=C/C(Br)=C/CN | 0.0 |
| N=C/C=C(/Br)CCN | 1.5 ± 0.6 |
| NC[C@H]1C(Br)=C[C@@H]1N | 12.8 ± 0.6 |
| N[C@H]1C[C@]2(Br)NC[C@H]12 | 17.1 ± 0.6 |

---

| isomer | energy |
|---|---|
| N/N=N/C(Br)=C1/CN1 | 0.0 |
| N/N=N/[C@]1(Br)[C@H]2CN21 | 6.8 ± 0.6 |
| NN/N=C(/Br)C1=NC1 | 7.1 ± 0.6 |

---

| isomer | energy |
|---|---|
| CC(N)PF | 0.0 |
| CPC(N)F | 14.4 ± 0.3 |
| C[PH](F)=CN | 19.5 ± 0.4 |

---

| isomer | energy |
|---|---|
| C=CNC(=O)C(=O)SC | 0.0 |
| C=CN(C=O)C(=O)SC | 5.8 ± 0.6 |
| C/C=N/C(=O)C(=O)SC | 10.5 ± 0.6 |

---

| isomer | energy |
|---|---|
| C=C1C[SiH2][C@H](CC)[C@H]1C | 0.0 |
| C=C(C[SiH3])/C(C)=C/CC | 18.4 ± 0.6 |
| C=C(C[SiH3])C(C)/C=C/C | 21.5 ± 0.6 |

---

| isomer | energy |
|---|---|
| C[C@@H]1C[C@@H]([C@H](O)CO)ON1 | 0.0 |
| C[C@H]1C[C@H](ON)[C@@H](CO)O1 | 4.6 ± 0.7 |
| C[C@@H]1C[C@H](ON)[C@@H](CO)O1 | 5.0 ± 0.7 |
| C=CC[C@H](ON)[C@H](O)CO | 17.8 ± 0.7 |